Isomers, calculated energies in kJ/mol (electronic energies, gas phase; best shapes found; machine-learned potential, ±2 kJ/mol)

isomer,energy
C/N=C(/C)CC(C)=O,0
C/N=C(/C)CCC=O,27
C/N=C(/C)CC1CO1,118